Calculated reaction energies (gas phase, electronic energies; reactants and products apart; closed-shell steps only; machine-learned potential, ±0.6 kcal/mol)

Start: CC(=O)C1=CCC=C1S

| product | reaction energy (kcal/mol) |
|---|---|
| CC(=O)C1=C(S)C=CC1 | -4.6 |
| CC(=O)C1=C(S)CC=C1 | -3.2 |
| CC(=O)C1=CCCC1=S | -2.1 |
| CC(=O)C1=CC[C@@H]2S[C@H]12 | 1.8 |

---

Start: C1=NC12CS2.N#CSN=N

| product | reaction energy (kcal/mol) |
|---|---|
| N=NSC1=NC2N=C2CS1 | -31.5 |

---

Start: C[C@@H]1C=N[C@]2(F)CC[C@@H]2C=N1

| product | reaction energy (kcal/mol) |
|---|---|
| C[C@@H]1[C@H]2/N=C(/F)CC/C=C\N12 | 4.7 |
| C=C[C@@H]1C=N[C@H](C)CN=C1F | -2.3 |
| C[C@@H]1[C@H]2/N=C(\F)CC/C=C\N12 | 22.5 |
| C[C@@H]1C=NC2=CC[C@@H]2C=N1.F | 18.7 |

---

Start: C=C[C@@]1(F)N[C@@]1(C)Cl

| product | reaction energy (kcal/mol) |
|---|---|
| C=C[C-](F)/[NH+]=C(/C)Cl | 24.5 |

---

Start: CC(N)CSO.O=C1CC=CP1

| product | reaction energy (kcal/mol) |
|---|---|
| C[C@@H](CSO)N[C@@]1(O)CC=CP1 | -5.8 |
| C[C@@H](N)CSO[C@@H]1CPC(=O)C1 | -15.4 |

---

Start: CCS/C(N)=C(/C)NC

| product | reaction energy (kcal/mol) |
|---|---|
| C=C.CNC(C)C(N)=S | 10.9 |
| CC[NH+](C)/C(C)=C(/N)[S-] | 7.3 |
| CC[C@@]1(N)S[C@@]1(C)NC | -4.6 |
| CCS[C@@]1(N)[C@@H](C)N1C | 14.4 |